Calculated relative energies of isomers, kJ/mol (gas phase, no zero-point energy; best shapes found; from a machine-learned potential, ±1.8 kJ/mol)

| isomer | energy |
|---|---|
| CC1CC(=O)NC1=N | 0 |
| CC(C#N)CC(N)=O | 23 |
| CC1CC(=N)OC1=N | 74 |
| CC(C#N)CC(=N)O | 76 |
| CC(C#N)/C=C(\N)O | 120 |

| isomer | energy |
|---|---|
| O[C@@H]1CC[C@@H]2CC[C@H]1O2 | 0 |
| C[C@H]1CC=C[C@@H](CO)O1 | 64 |
| C=COC(C)CCC=O | 104 |
| C[C@H]1CC[C@H]2OC[C@H]2O1 | 121 |
| C=CCC[C@H]1OC[C@H]1O | 177 |
| C[C@H](O)CC[C@@H]1C=CO1 | 181 |
| C=CC(C)OC1COC1 | 212 |
| C[C@H]1CC[C@H]2[OH+]C[C-]2O1 | 530 |

| isomer | energy |
|---|---|
| O=C1CNCN1O | 0 |
| O=CCN/C=N/O | 48 |
| OC1=CNCN1O | 99 |
| O=C1CNC[NH+]1[O-] | 117 |
| CNC[N+]([O-])=C=O | 212 |
| O=NCNC[C]O | 348 |

| isomer | energy |
|---|---|
| CBOC(C)C | 0 |
| CBOCCC | 15 |
| C[BH-]1CCC[OH+]1 | 136 |
| C=[O+][BH-](C)CC | 210 |